Calculated reactions (gas phase, no zero-point energy; relative to separate molecules; closed-shell steps only; machine-learned potential)

reactant: CCC(CC)[CH:3]([CH2:2]C(O)=[CH2:1])[CH3:4]
product: CCC(CC)[CH:3]=[CH2:4].OC([CH3:1])=[CH2:2]
bonds: broken C2–C3, C4–H5; formed C1–H5
barrier: 61.5 ± 0.4 kcal/mol

reactant: CCC(CC)C(C)C[C:2](=[CH2:1])[OH:3]
product: CCC(CC)C(C)C[C:2]#[CH:1].[OH2:3]
bonds: broken C1–H4, C2–O3; formed O3–H4
barrier: 88.1 ± 0.4 kcal/mol

reactant: C=[C:1]([OH:2])[CH2:3]C(C)C(CC)CC
product: C=[C:1]=[O:2].CCC(CC)C(C)[CH3:3]
bonds: broken C1–C3, O2–H4; formed C3–H4
barrier: 89.4 ± 0.5 kcal/mol

reactant: C=C(O)C[CH:1](C)[CH:2](CC)[CH2:3]C
product: C=C(O)C[CH2:1]C.CC/[CH:2]=[CH:3]/C
bonds: broken C1–C2, C3–H4; formed C1–H4
barrier: 111.3 ± 0.5 kcal/mol

* * *

reactant: CN(/C=[CH:1]/[B:2](O)[OH:3])CC1CC1
product: CN(C=[CH2:1])CC1CC1.O[B:2]=[O:3]
bonds: broken C1–B2, O3–H4; formed C1–H4
barrier: 59.2 ± 0.8 kcal/mol

reactant: CN(/C=C/B(O)O)C[CH:1]1[CH2:2][CH2:3]1
product: CN(/C=C/B(O)O)C[C:1](=[CH2:2])[CH3:3]
bonds: broken C1–H4, C2–C3; formed C3–H4
barrier: 70.1 ± 2.1 kcal/mol

reactant: C[N:2](/C=[CH:1]/B(O)O)[CH2:3][CH:4]1CC1
product: C/[N:2]=C\[CH2:1]B(O)O.C1C[C:4]1=[CH2:3]
bonds: broken N2–C3, C4–H5; formed C1–H5
barrier: 71.9 ± 0.8 kcal/mol

reactant: CN(/C=C/B(O)O)C[CH:1]1[CH2:2][CH2:3]1
product: CN(/C=C/B(O)O)C[CH2:1][CH:3]=[CH2:2]
bonds: broken C1–C2, C3–H4; formed C1–H4
barrier: 73.3 ± 2.1 kcal/mol

reactant: CN(/C=C/B(O)O)C[CH:1]1[CH2:2][CH2:3]1
product: CN(/C=C/B(O)O)C/[CH:1]=[CH:2]/[CH3:3]
bonds: broken C1–C3, C2–H4; formed C3–H4
barrier: 74.8 ± 2.1 kcal/mol

reactant: CN(/C=C/B(O)O)[CH2:1][CH:2]1C[CH2:3]1
product: CN(/C=C/B(O)O)/[CH:1]=[CH:2]/C[CH3:3]
bonds: broken C1–H4, C2–C3; formed C3–H4
barrier: 77.5 ± 2.2 kcal/mol

* * *

reactant: CCC(=C1CCC1)[CH:1]([CH3:2])[Cl:3]
product: CCC(=C1CCC1)[CH:1]=[CH2:2].[ClH:3]
bonds: broken C1–Cl3, C2–H4; formed Cl3–H4
barrier: 47.9 ± 0.7 kcal/mol

reactant: CC[C:1](C(Cl)[CH3:3])=[C:2]1CCC1
product: CC[C@:1]1([CH:2]2CCC2)[C@@H](Cl)[CH2:3]1
bonds: broken C3–H4; formed C1–C3, C2–H4
barrier: 81.7 ± 2.1 kcal/mol

reactant: CC(Cl)C(=C1CC[CH2:3]1)[CH2:2][CH3:1]
product: CC(Cl)C(C1=[CH:3]CC1)=[CH2:2].[CH4:1]
bonds: broken C1–C2, C3–H4; formed C1–H4
barrier: 82.0 ± 2.1 kcal/mol

* * *

reactant: CC/[C:5](C)=[N:6]/C.Cl[C-:4]1[C:2]2([NH2:1])O[S+:3]21
product: CC[C@@:5](C)([C@@:4]1(Cl)[C:2](=[NH:1])O[S:3]1)[NH:6]C
bonds: broken N1–H7, C2–S3; formed C4–C5, H7–N6
barrier: 12.2 ± 0.8 kcal/mol

* * *

reactant: C1C2CN1N[PH:3]2.CCN1O[CH:2]=[CH:1]1
product: CCN1O[CH2:2][CH:1]1[P:3]1NN2CC1C2
bonds: broken P3–H4; formed C1–P3, C2–H4
barrier: 37.2 ± 0.9 kcal/mol

* * *

reactant: CC1=C[CH2:1]C[C:2]1([SiH2]N)[Cl:3]
product: CC1=[C:2]([SiH2]N)C[CH:1]=C1.[ClH:3]
bonds: broken C1–H4, C2–Cl3; formed Cl3–H4
barrier: 33.5 ± 0.7 kcal/mol

reactant: CC1=CC[CH2:1][C:2]1([SiH2]N)[Cl:3]
product: CC1=CC[CH:1]=[C:2]1[SiH2]N.[ClH:3]
bonds: broken C1–H4, C2–Cl3; formed Cl3–H4
barrier: 40.2 ± 0.6 kcal/mol

reactant: CC1=[CH:1]CC[C:2]1(Cl)[SiH2:3]N
product: CC1=[C:2](Cl)CC[CH:1]1[SiH2:3]N
bonds: broken C2–Si3; formed C1–Si3
barrier: 54.9 ± 0.6 kcal/mol

reactant: CC1=C[CH2:1]C[C:2]1(Cl)[SiH2:3]N
product: CC1=[C:2](Cl)C[CH:1]=C1.N[SiH3:3]
bonds: broken C1–H4, C2–Si3; formed Si3–H4
barrier: 57.0 ± 0.7 kcal/mol

* * *

reactant: C/C(=[CH:1]\N)[CH2:2][CH:3](C)[SH:4]
product: CC([CH2:1]N)=[CH2:2].C[CH:3]=[S:4]
bonds: broken C2–C3, S4–H5; formed C1–H5
barrier: 43.4 ± 0.6 kcal/mol

reactant: C/C(=C\N)C[CH:1]([CH3:2])[SH:3]
product: C/C(=C\N)C[CH:1]=[S:3].[CH4:2]
bonds: broken C1–C2, S3–H4; formed C2–H4
barrier: 90.6 ± 2.1 kcal/mol

* * *

reactant: CN(/C=C/S([CH3:1])=[O:2])CCl
product: CN(/C=C/[S+]([CH2-:1])[OH:2])CCl
bonds: broken C1–H3; formed O2–H3
barrier: 51.3 ± 0.6 kcal/mol

reactant: CN(/C=[CH:1]/[S:2](C)=[O:3])CCl
product: CN(/C=[CH:1]/[O:3][S:2]C)CCl
bonds: broken C1–S2; formed C1–O3
barrier: 71.2 ± 0.6 kcal/mol

reactant: CN(/[CH:1]=C/S(C)=[O:3])[CH2:2]Cl
product: CN1[CH:1]([CH-][S+](C)[OH:3])[CH:2]1Cl
bonds: broken C2–H4; formed C1–C2, O3–H4
barrier: 75.4 ± 0.6 kcal/mol

* * *

reactant: C[C:1](C(=O)CC[OH:3])=[S:2]
product: C[C:1]1([SH:2])C(=O)CC[O:3]1
bonds: broken O3–H4; formed C1–O3, S2–H4
barrier: 29.9 ± 0.6 kcal/mol

reactant: CC(=S)[C:1](CC[OH:3])=[O:2]
product: CC(=S)[C:1]1([OH:2])CC[O:3]1
bonds: broken O3–H4; formed C1–O3, O2–H4
barrier: 53.3 ± 0.6 kcal/mol

reactant: CC(=S)C(=[O:1])[CH2:2]C[OH:3]
product: CC(=S)/C([OH:1])=[CH:2]/C[OH:3]
bonds: broken C2–H4, O3–H5; formed O1–H5, O3–H4
barrier: 55.7 ± 0.6 kcal/mol

reactant: C[C:1](C(=O)CC[OH:3])=[S:2]
product: C[CH:1]1C(=O)CC[O:3][S:2]1
bonds: broken O3–H4; formed C1–H4, S2–O3
barrier: 60.5 ± 0.6 kcal/mol

reactant: O=C(CCO)C([CH3:1])=[S:2]
product: O=C(CCO)C(=[CH2:1])[SH:2]
bonds: broken C1–H3; formed S2–H3
barrier: 61.0 ± 0.6 kcal/mol

reactant: CC(C(CC[OH:3])=[O:2])=[S:1]
product: CC1=C([OH:2])CC[O:3][S:1]1
bonds: broken O3–H4; formed S1–O3, O2–H4
barrier: 68.4 ± 0.6 kcal/mol

* * *

reactant: C[C@:3]1(C2N=N2)C[C@@H:2]1[CH3:1]
product: C[CH:3](C[CH:2]=[CH2:1])C1N=N1
bonds: broken C1–H4, C2–C3; formed C3–H4
barrier: 74.8 ± 2.1 kcal/mol

* * *

reactant: C/[CH:1]=C(/Cl)[O:2][CH:3]1[CH2:4][CH2:5]1
product: C[CH:1](C(Cl)=[O:2])[CH2:5][CH:3]=[CH2:4]
bonds: broken O2–C3, C4–C5; formed C1–C5
barrier: 53.1 ± 0.6 kcal/mol

reactant: C/[CH:1]=C(/Cl)[O:2][CH:3]1C[CH2:4]1
product: C1[CH:3]=[CH:4]1.C[CH2:1]C(Cl)=[O:2]
bonds: broken O2–C3, C4–H5; formed C1–H5
barrier: 53.6 ± 0.6 kcal/mol

reactant: C/[CH:1]=C(/Cl)[O:2][CH:3]1CC1
product: C[CH:1](C(Cl)=[O:2])[CH:3]1CC1
bonds: broken O2–C3; formed C1–C3
barrier: 75.5 ± 0.6 kcal/mol

reactant: C/C=C(/Cl)[O:1][CH:2]1C[CH2:3]1
product: C/C=C(/Cl)[OH:1].C1[CH:2]=[CH:3]1
bonds: broken O1–C2, C3–H4; formed O1–H4
barrier: 82.5 ± 0.6 kcal/mol

* * *

reactant: CN(C)/[CH:1]=C/[CH2:2][O:3][CH3:4]
product: CN(C)[CH2:1]C=[CH2:2].[O:3]=[CH2:4]
bonds: broken C2–O3, C4–H5; formed C1–H5
barrier: 49.5 ± 0.6 kcal/mol

reactant: CN(C)/[CH:1]=C/[CH2:2][O:3]C
product: CN(C)[CH:1](C=[CH2:2])[O:3]C
bonds: broken C2–O3; formed C1–O3
barrier: 54.5 ± 0.6 kcal/mol

reactant: CN(C)/C=C/[CH2:1][O:2][CH3:3]
product: CN(C)/C=C/[CH3:1].[O:2]=[CH2:3]
bonds: broken C1–O2, C3–H4; formed C1–H4
barrier: 70.3 ± 0.6 kcal/mol

reactant: CN(C)/C=[CH:1]/[CH2:2][O:3]C
product: CN(C)C=[C:1]=[CH2:2].C[OH:3]
bonds: broken C1–H4, C2–O3; formed O3–H4
barrier: 79.9 ± 0.6 kcal/mol

reactant: CN(C)/C=[CH:1]/C[O:2][CH3:3]
product: C[N+](C)=C[CH:1](C[O-:2])[CH3:3]
bonds: broken O2–C3; formed C1–C3
barrier: 82.5 ± 0.6 kcal/mol

reactant: CN(C)/C=C/[CH2:1][O:2][CH3:3]
product: CN(C)/C=C/[CH:1]=[O:2].[CH4:3]
bonds: broken C1–H4, O2–C3; formed C3–H4
barrier: 89.0 ± 2.1 kcal/mol